Easiest reactions found, calculated (gas phase, no zero-point energy; reactants and products apart)

Start: N/C=C(/C=O)NC(=O)N1CC1

| product | barrier (kJ/mol) | reaction energy (kJ/mol) |
|---|---|---|
| [NH2+]=CC(=C/O)/N=C(\[O-])N1CC1 | 106 ± 3 | 97 ± 3 |
| N/C=C(C=O)\N=C(/[O-])[NH+]1CC1 | 211 ± 3 | 128 ± 3 |
| N=CC(=N)C=O.O=CN1CC1 | 342 ± 3 | 207 ± 3 |

* * *

Start: CN1[C@H]2CS[C@]21O

| product | barrier (kJ/mol) | reaction energy (kJ/mol) |
|---|---|---|
| C=CN(C)C(O)=S | 138 ± 2 | -162 ± 2 |
| CN1C(=O)C1CS | 145 ± 2 | -28 ± 2 |
| CNC1CSC1=O | 163 ± 2 | -145 ± 2 |
| C/N=C(/O)C1CS1 | 190 ± 9 | -117 ± 2 |
| CN1CCSC1=O | 287 ± 2 | -241 ± 2 |

* * *

Start: COO.SC1C=CCC1

| product | barrier (kJ/mol) | reaction energy (kJ/mol) |
|---|---|---|
| CO.O=[SH]C1C=CCC1 | 136 ± 3 | -157 ± 3 |
| COO[C@H]1CC[C@H](S)C1 | 198 ± 3 | -81 ± 3 |